Computed reactions and their energies (electronic energies, gas phase; reactants and products apart; closed-shell steps only; from a machine-learned potential, ±3 kJ/mol)

Start: CC1ON1CCC(Cl)Cl
→ CC(=O)NCCC(Cl)Cl: reaction energy -276 kJ/mol
→ CC(O)/N=C/CC(Cl)Cl: reaction energy -172 kJ/mol
→ CC(O)/N=C\CC(Cl)Cl: reaction energy -157 kJ/mol
→ CC=O.N=CCC(Cl)Cl: reaction energy -112 kJ/mol
→ CC1ON1C/C=C/Cl.Cl: reaction energy 80 kJ/mol
→ C=CN(O)CCC(Cl)Cl: reaction energy -2 kJ/mol


Start: C/C=C\N(C)P
→ C/N=C/C(C)P: reaction energy -15 kJ/mol
→ [CH2-]/[N+](P)=C\CC: reaction energy 124 kJ/mol
→ C=C/C=N/C.P: reaction energy 79 kJ/mol
→ CC/C=[N+](\C)[PH-]: reaction energy 54 kJ/mol
→ CC[C]N(C)P: reaction energy 141 kJ/mol


Start: COC([O-])(F)CC1CCC1
→ [CH2-]CCC(CC(=O)F)OC: reaction energy 200 kJ/mol


Start: FC1=CCC1S.N/C=C(\Cl)Br
→ N[C@H](S[C@@H]1CC=C1F)[C@H](Cl)Br: reaction energy -83 kJ/mol
→ N=C[C@](Cl)(Br)[C@@]1(F)CC[C@@H]1S: reaction energy -126 kJ/mol
→ N=C[C@](Cl)(Br)[C@H]1C[C@H](S)[C@@H]1F: reaction energy -128 kJ/mol


Start: C/N=N\C(=O)C(=O)O
→ C=N/N=C(\O)C(=O)O: reaction energy -66 kJ/mol


Start: C=C=C(Cl)C(C)C(=O)O
→ C=C/C(Cl)=C/C.O=C=O: reaction energy -98 kJ/mol
→ C#C[C@]1(Cl)[C@H](C)C1(O)O: reaction energy 160 kJ/mol
→ CC1=C(Cl)C(C)C(=O)O1: reaction energy -108 kJ/mol
→ C=C=C=C(C)C(=O)O.Cl: reaction energy 84 kJ/mol
→ C=C=C(Cl)C(C)=C(O)O: reaction energy 86 kJ/mol
→ C=C=C(Cl)CC.O=C=O: reaction energy -28 kJ/mol
→ C=C1OC(=O)[C@H](C)[C@@H]1Cl: reaction energy -95 kJ/mol
→ C=C1OC(O)C(C)=C1Cl: reaction energy -28 kJ/mol


Start: CCC(O)SO.CN(C)BO
→ CCC(O[BH-](O)[NH+](C)C)SO: reaction energy -65 kJ/mol


Start: C[C@H](N)C[C@@H](C)C(=N)O
→ C[C@H](N)C[C@@H](C)C(N)=O: reaction energy -47 kJ/mol
→ C[C@H]1C[C@@H](C)C(=N)N1.O: reaction energy 3 kJ/mol
→ C[C@@H](C#N)C[C@H](C)N.O: reaction energy 34 kJ/mol
→ C/C(CC(C)N)=C(/N)O: reaction energy 46 kJ/mol
→ C/C=C/C(C)C(=N)O.N: reaction energy 63 kJ/mol
→ CC(C)C(=N)O.CC=N: reaction energy 76 kJ/mol